Calculated reaction path (gas phase, electronic energies; ±0.6 kcal/mol)

N#CCC=O.[Cl-] → O=CCCl.[C-]#N (substitution at carbon)

Reactant (Å):
C -0.35 0.22 -0.23
C -1.33 0.59 0.78
N -2.11 0.90 1.58
C 0.62 -0.83 0.31
O 0.29 -1.98 0.47
H 0.22 1.08 -0.58
H -0.87 -0.21 -1.09
H 1.63 -0.46 0.53
Cl 2.33 0.64 -1.85

Transition state (Å), 45.1 kcal/mol above it:
C 0.09 0.23 -0.62
C -1.35 0.50 1.02
N -2.19 0.88 1.74
C 0.72 -0.75 0.31
O 0.57 -1.94 0.25
H 0.25 1.28 -0.47
H -0.70 -0.10 -1.26
H 1.39 -0.29 1.05
Cl 1.64 0.11 -2.12

Product (Å), at 37.3 kcal/mol:
C 0.25 0.16 -0.89
C -1.29 0.53 1.45
N -2.07 1.17 2.07
C 0.69 -0.78 0.20
O 0.58 -1.98 0.11
H 0.15 1.18 -0.54
H -0.66 -0.19 -1.37
H 1.23 -0.31 1.04
Cl 1.55 0.16 -2.16

Bond lengths, start to saddle to product (Å; atoms in order): C1–C2 1.46, 2.20, 2.83; C1–Cl9 3.16, 2.16, 1.82


CC[SiH](/C=C(\C)N)ON → CC[Si](N)(O)/C=C(\C)N

Reactant (Å):
C 0.30 2.39 1.86
C 0.68 2.25 0.38
Si 0.90 0.48 -0.12
C -0.71 -0.39 0.04
C -0.91 -1.72 0.17
C 0.19 -2.74 0.17
N -2.16 -2.27 0.39
O 1.56 0.35 -1.65
N 0.61 0.95 -2.58
H -0.62 1.85 2.09
H 1.09 1.98 2.51
H 0.16 3.43 2.15
H -0.10 2.70 -0.25
H 1.60 2.80 0.17
H 1.96 -0.16 0.69
H -1.61 0.23 0.05
H 1.17 -2.29 0.05
H 0.18 -3.31 1.10
H 0.04 -3.45 -0.65
H -2.94 -1.68 0.18
H -2.28 -3.22 0.09
H 1.20 1.55 -3.15
H 0.34 0.18 -3.17

Transition state (Å), 48.7 kcal/mol above it:
C 0.48 2.31 1.84
C 0.58 2.30 0.31
Si 0.69 0.58 -0.41
C -0.86 -0.37 -0.14
C -0.98 -1.70 0.06
C 0.15 -2.68 0.03
N -2.19 -2.29 0.39
O 1.98 0.01 -1.17
N 0.66 0.95 -2.29
H -0.39 1.75 2.18
H 1.36 1.84 2.29
H 0.40 3.32 2.23
H -0.28 2.81 -0.12
H 1.46 2.86 -0.01
H 1.79 -0.15 0.63
H -1.78 0.21 -0.07
H 1.09 -2.20 -0.24
H 0.26 -3.15 1.01
H -0.06 -3.47 -0.70
H -3.02 -1.74 0.22
H -2.30 -3.26 0.14
H 1.23 1.66 -2.73
H 0.34 0.26 -2.96

Product (Å), at -73.7 kcal/mol:
C 0.70 2.19 1.82
C 0.51 2.31 0.31
Si 0.58 0.69 -0.60
C -0.92 -0.30 -0.20
C -1.06 -1.63 -0.03
C 0.04 -2.64 -0.18
N -2.25 -2.21 0.38
O 1.98 -0.09 -0.17
N 0.60 0.98 -2.28
H -0.03 1.51 2.26
H 1.70 1.80 2.07
H 0.61 3.15 2.32
H -0.45 2.78 0.09
H 1.28 2.98 -0.11
H 2.15 -0.17 0.77
H -1.84 0.28 -0.06
H 0.97 -2.18 -0.50
H 0.21 -3.16 0.77
H -0.25 -3.40 -0.92
H -3.07 -1.64 0.27
H -2.40 -3.17 0.09
H 1.34 1.51 -2.71
H 0.23 0.29 -2.90

Bond lengths, start to saddle to product (Å; atoms in order): Si3–H15 1.48, 1.68, 2.25; O8–N9 1.45, 1.97, 2.74; Si3–N9 2.51, 1.92, 1.71; O8–H15 2.43, 1.81, 0.96


N#CCc1ccncc1.[CH2-]C#N → N#CCC1(CC#N)C=C[N-]C=C1 (addition)

Reactant (Å):
C -0.43 -1.03 -0.68
C 0.03 -2.35 -1.08
N 0.42 -3.40 -1.38
C 0.25 -0.51 0.56
C 1.38 -1.10 1.12
C 1.95 -0.52 2.25
N 1.47 0.57 2.86
C 0.38 1.12 2.30
C -0.25 0.63 1.17
H -1.51 -1.05 -0.53
H -0.30 -0.30 -1.51
H 1.82 -1.99 0.69
H 2.83 -0.97 2.70
H 0.00 2.00 2.80
H -1.13 1.12 0.77
C -0.98 1.53 -2.70
C -1.99 1.49 -1.74
N -2.79 1.35 -0.88
H -1.27 1.24 -3.70
H -0.32 2.39 -2.64

Transition state (Å), 12.3 kcal/mol above it:
C -1.06 0.22 -1.27
C -2.03 1.34 -1.22
N -2.80 2.19 -1.20
C -0.26 0.11 0.01
C 0.75 1.08 0.27
C 1.24 1.24 1.55
N 0.77 0.61 2.64
C -0.31 -0.17 2.42
C -0.87 -0.40 1.18
H -0.40 0.38 -2.12
H -1.62 -0.69 -1.44
H 1.20 1.63 -0.55
H 2.06 1.92 1.72
H -0.75 -0.63 3.30
H -1.74 -1.05 1.10
C 0.87 -1.65 -0.80
C 1.45 -1.25 -2.01
N 1.84 -0.77 -3.01
H 0.17 -2.48 -0.88
H 1.54 -1.71 0.04

Product (Å), at 0.7 kcal/mol:
C -1.06 0.18 -1.32
C -1.99 1.28 -1.06
N -2.75 2.13 -0.91
C -0.10 -0.13 -0.16
C 0.78 1.03 0.17
C 1.21 1.22 1.46
N 0.78 0.57 2.57
C -0.30 -0.22 2.32
C -0.83 -0.51 1.09
H -0.49 0.43 -2.22
H -1.66 -0.71 -1.55
H 1.17 1.66 -0.63
H 1.95 2.00 1.64
H -0.80 -0.61 3.20
H -1.74 -1.09 1.02
C 0.76 -1.37 -0.62
C 1.50 -1.16 -1.86
N 2.04 -0.97 -2.86
H 0.11 -2.24 -0.74
H 1.46 -1.57 0.19

Bond lengths, start to saddle to product (Å; atoms in order): C4–C16 4.03, 2.24, 1.58